Computed reactions, easiest found (gas phase, no zero-point energy; products apart; closed-shell steps only)

product, barrier, reaction energy (eV)

Reactions of CCC/C=C1\OC1NO
CCC/C=C1\OC1=N.O	3.21 ± 0.03	-0.94 ± 0.03

* * *

Reactions of O=C=C/C=C\F
O=C1C=CC1F	1.85 ± 0.02	0.22 ± 0.02
FC1C=C[C]O1	2.57 ± 0.02	1.72 ± 0.02
O=C1[C@@H]2[C@@H](F)[C@H]12	3.24 ± 0.02	1.14 ± 0.02
O=CC=C=CF	3.40 ± 0.02	0.80 ± 0.02
OC#C/C=C\F	3.95 ± 0.02	1.36 ± 0.02

* * *

Reactions of O=C1OC1=C=S
O=C=C([O-])C#[S+]	0.41 ± 0.02	0.16 ± 0.09

* * *

Reactions of C=CN(C)COPC#N
CC1N(C)COP1C#N	2.00 ± 0.03	-0.76 ± 0.03
C=CN(C)COP1#CN1	3.04 ± 0.03	2.03 ± 0.03